[4+2] cycloaddition: 6 computed examples (gas phase, no zero-point energy; relative to separate molecules; closed-shell steps only; machine-learned potential, ±0.04 eV)

(reaction energy, barrier; eV)
C=CC(=C)C.O=CCS(=O)(=O)Cl>>CC1=CCC(CS(=O)(=O)Cl)OC1  -1.27  0.97
C1=CCC=C1.O=S(=O)(Cl)CO>>O=S1(Cl)(CO)OC2C=CC1C2  1.77  2.31
C=C=CC(=N)Cl.O=C(Br)C1CO1>>C=C1C=C(Cl)N[C@@](Br)([C@@H]2CO2)O1  -1.51  1.36
C=CO.O=S(=O)(Cl)Cc1ccc(Cl)cc1>>O=S(=O)(Cl)CC1=C[C@@H]2C[C@H](O)[C@H]1C=C2Cl  0.02  1.65
C1=CCC=C1.NCS(=O)(=O)Cl>>NCS1(=O)(Cl)OC2C=CC1C2  1.53  2.31
C1=CCC=C1.O=S(=O)(Cl)CC1CCC1>>O=S1(Cl)(CC2CCC2)OC2C=CC1C2  1.86  2.42